Computed activation energies (gas phase, no zero-point energy; relative to separate molecules; closed-shell steps only; from a machine-learned potential)

From C=C/C(F)=C(\O)C(=C)N
  C=C(N)C(=O)/C(F)=C\C   Ea = 26.7 ± 0.6 kcal/mol
  C=CC1(F)CC(N)=C1O   Ea = 45.4 ± 0.6 kcal/mol
  C=C=C(F)/C(O)=C(\C)N   Ea = 77.2 ± 0.7 kcal/mol

From COC(=O)CN=C=[S+]C(C)=O
  CO/C([O-])=C\N=C=[S+]C(C)=[OH+]   Ea = 66.8 ± 0.8 kcal/mol

From CCC(CC)C(C)(O)S
  CCC(CC)C(C)=S.O   Ea = 40.0 ± 0.6 kcal/mol
  CCC(CC)C(C)=O.S   Ea = 42.6 ± 0.6 kcal/mol
  CCC(CC)=C(C)O.S   Ea = 54.5 ± 0.6 kcal/mol
  C=C(S)C(CC)CC.O   Ea = 69.9 ± 0.6 kcal/mol
  CC(O)=S.CCCCC   Ea = 71.4 ± 0.6 kcal/mol
  CC(=O)S.CCCCC   Ea = 83.4 ± 0.6 kcal/mol
  C.CCC(CC)C(=O)S   Ea = 84.7 ± 0.7 kcal/mol
  C.CCC(CC)C(O)=S   Ea = 84.8 ± 2.1 kcal/mol

From C[C@@](S)(Cl)C[C@@H](O)F
  CC(=S)CC(O)F.Cl   Ea = 42.0 ± 0.6 kcal/mol
  C[C-](CC(O)F)[SH+]Cl   Ea = 43.0 ± 0.6 kcal/mol
  C=C(S)CC(O)F.Cl   Ea = 44.2 ± 0.6 kcal/mol
  CC(S)(Cl)CC=O.F   Ea = 45.7 ± 0.6 kcal/mol
  CC(S)(Cl)/C=C/O.F   Ea = 56.8 ± 0.6 kcal/mol
  CC(=S)Cl.CC(O)F   Ea = 85.4 ± 0.6 kcal/mol

From O=C(Nc1ccncc1)NC(F)(F)F
  Nc1ccncc1.O=C=NC(F)(F)F   Ea = 48.1 ± 1.0 kcal/mol
  F.O=C(N=C(F)F)Nc1ccncc1   Ea = 59.3 ± 1.0 kcal/mol
  O=C(/N=C1\C=CN=CC1)NC(F)(F)F   Ea = 78.2 ± 1.0 kcal/mol

From CC#CNC(=O)NCCl
  C=NC(=O)NC#CC.Cl   Ea = 35.9 ± 0.7 kcal/mol
  CC#C/N=C(/O)NCCl   Ea = 39.6 ± 0.7 kcal/mol
  CC#C/N=C(\[O-])[NH2+]CCl   Ea = 49.2 ± 0.6 kcal/mol
  CC#CN.O=C=NCCl   Ea = 51.8 ± 0.6 kcal/mol
  CC=C=NC(=O)NCCl   Ea = 70.2 ± 0.6 kcal/mol

From C[C@@H]1[C@@H](Cl)N1O.N=C=C(Cl)CO
  C[C@@H]1[C@@H](Cl)N1O[C@@](Cl)(C=N)CO   Ea = 64.2 ± 0.8 kcal/mol

From C=C(O)C(C)C#CO
  C=C=O.CC=C=CO   Ea = 46.2 ± 0.3 kcal/mol
  CC(=O)C(C)C#CO   Ea = 58.5 ± 0.3 kcal/mol
  C=C(O)C(C)C=C=O   Ea = 61.4 ± 0.3 kcal/mol
  C=C(O)/C(C)=C\[C]O   Ea = 66.4 ± 0.3 kcal/mol